Calculated reactions, lowest barriers found (gas phase, no zero-point energy; ±0.3 kcal/mol)

reaction, reaction energy, barrier (kcal/mol)
BrC1C=N1>>[C-]#[N+]CBr  -16.9  44.6
BrC1C=N1>>N#CCBr  -39.7  45.8
BrC1C=N1>>N=C=CBr  -13.6  51.1